Isomers by computed energy, kcal/mol (gas phase, electronic energies; best shapes found)

C=C(F)C(=O)OC < COCC(F)=C=O < COC1C(O)=C1F
0.0, 38.4 ± 0.5, 68.0 ± 0.5

CSC/C(=N\O)c1cccs1 < CSC/C(=[NH+]\[O-])c1cccs1 < CSCC(N=O)c1cccs1
0.0, 10.4 ± 0.8, 21.6 ± 0.8

C=CC1C=CC(C)=C1 < CC#CC1C=CCC1 < C=CC(C#CC)C=C < CC#C[C@H]1[C@H]2CC[C@@H]12 < C=C=C1[C@@H](C)[C@H]1C=C
0.0, 14.8 ± 0.3, 34.2 ± 0.3, 42.2 ± 0.3, 50.3 ± 0.3

CS[C@@]1(Cl)O[C@H](N)CC1=O < CS[C@@]1(Cl)O[C@H](N)C=C1O < CSC(O)(Cl)C(=O)CC=N < C=C(O)C(Cl)(OC=N)SC
0.0, 8.9 ± 0.7, 12.5 ± 0.7, 23.9 ± 0.7

Nc1ccoc1 < NC1=C[C@@H]2O[C@H]12 < [NH2+]=C1C=CC1[O-]
0.0, 57.9 ± 0.4, 60.3 ± 0.4

Cc1ccc(C/C=N/O)cc1 < Cc1ccc(CCN=O)cc1 < CC1=C[C@@H]2[C@H](C=C1)[C@H]2/C=N/O < CC1=CC[C@@]2(C=C1)C[C@H]2N=O
0.0, 15.6 ± 0.8, 34.5 ± 0.8, 52.5 ± 0.8